Isomers, calculated energies in kJ/mol (gas phase, electronic energies; best shapes found; machine-learned potential, ±2 kJ/mol)

isomer,energy
O=NO/C=N/O,0
O=[N+]([O-])/C=N/O,20
O=[NH+]C=[N+]([O-])[O-],51

isomer,energy
CC1CC[SiH2]C1(C)C,0
C[C@@H]1CCC[C@]1(C)[SiH3],30
C=CC(C)[SiH2]C(C)C,67
C=CC(C)C(C)(C)[SiH3],103

isomer,energy
CC1CCN(CN)C1,0
CN1CCCCNC1,37
C=CCCN(C)CN,85
CN(CN)CC1CC1,107

isomer,energy
C1=CC2=C(C1)NCSC2,0
C1=CC2CSCN=C2C1,5
C/N=C1\CC=CC12CS2,63
C=NC1=C(CS)C=CC1,65
C=NC1=CCC=C1CS,72
C/N=C1/CC=C/C1=C/S,79
C=N[C@@H]1CC=C[C@]12CS2,83
C=NC1C=CC=C1CS,102